Easiest reactions found, calculated (gas phase, electronic energies; reactants and products apart; closed-shell steps only)

Start: C=C=C(N=O)C(=C)C1CC1
→ C=C1CC(C2CC2)=C1N=O: barrier 32.6 ± 0.7 kcal/mol, energy change -11.2 ± 2.1 kcal/mol
→ C#C/C(N=O)=C(\C)C1CC1: barrier 49.7 ± 0.7 kcal/mol, energy change -1.9 ± 0.7 kcal/mol


Start: CC1=C(N)S1.FC1=NC(F)C1
→ C[C@@]1(C(N)=S)N2[C@H](F)C[C@]21F: barrier 6.0 ± 0.8 kcal/mol, energy change -50.8 ± 0.8 kcal/mol


Start: C=C(C=N)N(C)C(C)(O)S
→ C/C(C=N)=[N+](/C)C(C)(O)[S-]: barrier 25.6 ± 0.7 kcal/mol, energy change 14.8 ± 0.7 kcal/mol
→ C=C(C=N)N(C)C(C)=S.O: barrier 31.2 ± 0.7 kcal/mol, energy change -3.0 ± 0.7 kcal/mol
→ C=C(C=N)NC.CC(O)=S: barrier 34.8 ± 0.7 kcal/mol, energy change -3.5 ± 0.8 kcal/mol
→ C/N=C(\C)C=N.CC(O)=S: barrier 37.4 ± 0.7 kcal/mol, energy change -3.6 ± 0.7 kcal/mol
→ C=C1[C@@H](N)S[C@@](C)(O)N1C: barrier 40.5 ± 0.7 kcal/mol, energy change -22.4 ± 0.7 kcal/mol
→ C=C1[C@@H](N)O[C@@](C)(S)N1C: barrier 44.1 ± 0.7 kcal/mol, energy change -17.9 ± 0.7 kcal/mol
→ CN1/C(=C/N)CSC1(C)O: barrier 53.1 ± 0.7 kcal/mol, energy change -19.1 ± 0.7 kcal/mol
→ C/N=C(/C)C=N.C=C(O)S: barrier 59.5 ± 0.9 kcal/mol, energy change 17.6 ± 0.7 kcal/mol


Start: C=C1SCN1C.N=NC1(Br)CS1
→ C=CN(C)CS/N=N/C1(Br)CS1: barrier 55.7 ± 2.2 kcal/mol, energy change -22.5 ± 0.8 kcal/mol


Start: C=C=CC(=O)C=N
→ C=C1C=C([O-])C=[NH+]1: barrier 20.5 ± 0.5 kcal/mol, energy change -7.6 ± 0.5 kcal/mol
→ C#C/C=C(\O)C=N: barrier 43.1 ± 0.5 kcal/mol, energy change 1.8 ± 0.5 kcal/mol
→ C=C=C=C(O)C=N: barrier 67.3 ± 0.5 kcal/mol, energy change 12.0 ± 0.5 kcal/mol
→ C=C=CC(O)=C=N: barrier 68.9 ± 0.5 kcal/mol, energy change 25.5 ± 0.5 kcal/mol


Start: CC(CN)SO.NC=C=C=NN
→ CC(C[NH2+]C(=C=CN)[N-]N)SO: barrier 16.7 ± 0.9 kcal/mol, energy change 9.8 ± 0.9 kcal/mol


Start: C[C@@]1(Cl)C2=CN[C@H]1OBN2
→ CC1=C2C=NC1OBN2.Cl: barrier 37.3 ± 0.8 kcal/mol, energy change 27.9 ± 0.7 kcal/mol
→ C[C@H](Cl)[C@H]1NC=C=NBO1: barrier 106.0 ± 0.7 kcal/mol, energy change 4.3 ± 0.7 kcal/mol


Start: C=C(CN)/N=C(/C)Cl
→ C=C1CNC(C)=N1.Cl: barrier 21.9 ± 0.6 kcal/mol, energy change -5.3 ± 0.6 kcal/mol
→ CC1(Cl)CC(CN)=N1: barrier 49.3 ± 0.6 kcal/mol, energy change 5.0 ± 0.6 kcal/mol
→ C=C=NC(C)Cl.C=N: barrier 63.6 ± 0.6 kcal/mol, energy change 35.8 ± 0.6 kcal/mol
→ C=C(Cl)/N=C(\C)CN: barrier 64.5 ± 0.6 kcal/mol, energy change 4.4 ± 0.6 kcal/mol
→ C=C(Cl)NC(=C)CN: barrier 72.6 ± 0.6 kcal/mol, energy change 7.3 ± 0.6 kcal/mol